Isomers, calculated energies in kcal/mol (electronic energies, gas phase; best shapes found; machine-learned potential)

CC1(N)CCCC1=N  0.0
C[C@@H]1CC(=N)[C@]1(C)N  18.2 ± 0.6
C[C@@H]1CC(=N)[C@@]1(C)N  18.2 ± 0.6
C=CC(C)(N)C(=C)N  21.2 ± 0.6
C=C1[C@](C)(N)[C@]1(C)N  42.0 ± 0.6

C=NS(=O)/C(CC)=N\C  0.0
CCC(=S)N(C)CN=O  15.1 ± 0.7
C=NOS/C(CC)=N\C  23.1 ± 0.7

CC(P)C#N  0.0
CC(P)=C=N  22.0 ± 0.3
CC1PC1=N  24.9 ± 0.3
N=C1CC1P  38.0 ± 0.3

C=C1O[C@@H](CF)[C@H](C)[C@]1(N)F  0.0
CCC(N)(F)C(=O)C/C=C\F  0.6 ± 0.8
C=C(O/C=C\F)C(N)(F)CC  24.0 ± 0.8
CC[C@@](N)(F)C1=[O+][CH-][C@@H](F)C1  44.6 ± 0.8